Computed reactant, transition state and product (electronic energies, gas phase; ±2 kJ/mol)

CNC(C)(F)OOCN → C/N=C(/C)OOCN.F (loss of hydrogen fluoride)

Start (Å)
C -2.382 1.585 0.173
N -1.016 1.586 -0.344
C -0.495 0.328 -0.720
C 0.786 0.445 -1.502
F -1.401 -0.391 -1.505
O -0.371 -0.365 0.492
O 0.078 -1.712 0.188
C 1.045 -1.994 1.188
N 2.268 -1.273 1.014
H -2.648 2.608 0.427
H -2.423 0.988 1.078
H -3.109 1.193 -0.538
H -0.910 2.231 -1.111
H 1.160 -0.546 -1.732
H 1.524 0.976 -0.908
H 0.593 0.981 -2.429
H 1.186 -3.067 1.067
H 0.589 -1.791 2.157
H 2.458 -0.616 1.751
H 3.066 -1.862 0.853

Saddle point (Å), 146 kJ/mol above the start
C -1.954 1.625 0.402
N -0.868 1.491 -0.561
C -0.293 0.319 -0.735
C 0.796 0.096 -1.706
F -1.619 0.399 -2.526
O -0.583 -0.572 0.192
O 0.224 -1.762 0.068
C 0.905 -1.891 1.321
N 1.894 -0.883 1.505
H -2.270 2.663 0.406
H -1.609 1.355 1.396
H -2.791 0.989 0.117
H -1.154 1.726 -1.535
H 0.634 -0.836 -2.231
H 1.733 0.054 -1.148
H 0.795 0.915 -2.413
H 1.305 -2.899 1.224
H 0.165 -1.861 2.117
H 1.860 -0.441 2.407
H 2.831 -1.183 1.294

Product (Å), -15 kJ/mol from the start
C -2.093 1.345 0.385
N -1.130 1.127 -0.687
C -0.426 0.072 -0.673
C 0.583 -0.246 -1.716
F -0.791 2.775 -2.662
O -0.646 -0.811 0.347
O 0.252 -1.942 0.279
C 1.048 -1.862 1.461
N 1.959 -0.766 1.436
H -2.536 2.328 0.254
H -1.616 1.296 1.364
H -2.883 0.594 0.358
H -0.938 2.186 -1.921
H 0.377 -1.218 -2.159
H 1.571 -0.285 -1.265
H 0.545 0.530 -2.473
H 1.540 -2.835 1.450
H 0.378 -1.797 2.316
H 1.889 -0.159 2.234
H 2.917 -1.026 1.273

Bond lengths, start to saddle to product (Å; atoms in order): N2-H13 1.01, 1.04, 1.64; C3-F5 1.40, 2.23, 3.38; F5-H13 2.70, 1.72, 0.96


S=C=C1CONC1Cl → Cl.S=C=C1C=NOC1 (loss of hydrogen chloride)

Start (Å)
S 2.307 -1.651 -2.135
C 1.305 -0.906 -1.211
C 0.455 -0.278 -0.441
C -0.276 1.023 -0.717
O -1.242 1.074 0.317
N -0.520 0.525 1.442
C 0.031 -0.703 0.929
Cl -1.185 -2.063 0.844
H -0.810 1.035 -1.662
H 0.407 1.873 -0.647
H -1.252 0.340 2.120
H 0.821 -1.068 1.574

Saddle point (Å), 95 kJ/mol above the start
S 0.581 -2.035 -2.877
C 0.442 -1.078 -1.685
C 0.301 -0.245 -0.663
C 0.039 1.246 -0.690
O -0.273 1.560 0.684
N 0.080 0.443 1.432
C 0.294 -0.619 0.707
Cl -1.841 -1.644 1.982
H 0.922 1.811 -0.987
H -0.820 1.529 -1.294
H -0.467 0.329 2.291
H 0.468 -1.574 1.167

Product (Å), -23 kJ/mol from the start
S 1.366 -1.773 -3.211
C 0.816 -0.985 -1.995
C 0.355 -0.301 -0.970
C 0.066 1.178 -0.885
O -0.340 1.357 0.490
N -0.378 0.131 1.137
C 0.008 -0.801 0.342
Cl -1.409 -0.455 4.124
H 0.941 1.800 -1.070
H -0.755 1.486 -1.532
H -0.992 -0.088 2.952
H 0.046 -1.822 0.684

Bond lengths, start to saddle to product (Å; atoms in order): N6-H11 1.01, 1.02, 1.93; C7-Cl8 1.83, 2.69, 4.05; Cl8-H11 2.72, 2.42, 1.30